[4+2] cycloaddition, calculated reaction energy and barrier (gas phase, electronic energies; relative to separate molecules; from a machine-learned potential, ±0.8 kcal/mol)

(reaction energy, barrier; kcal/mol)
C=C(C)/C=C\Br.O=C1OC1=C=S → CC1=CC(Br)/C(=C2\OC2=O)SC1: -56, 7
C1NC2=C(C2)O1.C=C=C=NSN → NSN1C#CC[C@]23C[C@]12OCN3: -42, 11
C=N/C=C1/CO1.CN(S)OC=S → CN(S)O[C@H]1SCN=C[C@@]12CO2: -44, 13
CNCC#CF.N=C1C(=S)C1O → CNCC1=C(F)SC2=C(N1)C2O: -66, 15
C=N/C=C1/CO1.CN(S)OC=S → CN(S)O[C@H]1CN=C[C@]2(CO2)S1: -41, 15
C=N/C=C1/CO1.CN(S)OC=S → CN(S)O[C@H]1CN=C[C@@]2(CO2)S1: -42, 18
C#CCSN=C.C=C1NOC1=S → C#CCSN1CSC2=C(C1)NO2: -9, 19
C#CCSN=C.C=C1NOC1=S → C=NSCC1=CCC2=C(ON2)S1: -36, 22
C=NC(=S)OC.OCS/N=C\F → COC1=NCC(F)N(SCO)S1: -19, 26
Cc1o[nH]soc1F.N#C/N=C\Cl → C[C@]12N=C=N[C@@H](Cl)[C@@]1(F)OSNO2: 5, 30
C/C=C\C(N)=O.O=C1[C@H]2C[C@@]12F → C[C@@H]1C=C(N)O[C@@]2(O1)[C@H]1C[C@]12F: 1, 30
C=C1C=NC1.C=CCPCC → CCPCC1CC2=CN(C2)C1: 26, 48